Lowest calculated barriers found (gas phase, no zero-point energy; reactants and products apart; closed-shell steps only)

N=C=C1C=NC1.NC1=CCC1Br
  [NH-]/C(=C1/C=NC1)[C@@H]1C[C@@H](Br)C1=[NH2+]   activation energy 17.7 ± 0.9 kcal/mol, reaction energy 9.6 ± 2.2 kcal/mol
  N=C=C1CN[C@@H]1NC1=CC[C@H]1Br   activation energy 39.4 ± 0.8 kcal/mol, reaction energy -18.0 ± 0.8 kcal/mol

---

CCC(CO)CO[SiH3]
  CCC(C)CO[SiH2]O   activation energy 69.2 ± 0.6 kcal/mol, reaction energy -47.2 ± 0.6 kcal/mol
  C=C(CC)CO.O[SiH3]   activation energy 71.3 ± 0.6 kcal/mol, reaction energy 13.1 ± 0.6 kcal/mol
  C=C(CC)CO[SiH3].O   activation energy 74.2 ± 0.6 kcal/mol, reaction energy 11.9 ± 0.6 kcal/mol
  CCC1(C)CO1.O[SiH3]   activation energy 74.9 ± 0.6 kcal/mol, reaction energy 19.8 ± 0.6 kcal/mol
  C=O.CCCCO[SiH3]   activation energy 94.2 ± 0.6 kcal/mol, reaction energy 20.0 ± 0.6 kcal/mol
  CCCC(O)CO[SiH3]   activation energy 104.8 ± 0.6 kcal/mol, reaction energy -0.8 ± 0.6 kcal/mol

---

CC1C=C(S)OC1
  CC(C=C=S)CO   activation energy 43.2 ± 0.5 kcal/mol, reaction energy 12.6 ± 0.5 kcal/mol
  CC1COC(=S)C1   activation energy 49.3 ± 0.5 kcal/mol, reaction energy -14.2 ± 0.5 kcal/mol
  C[C@@H]1C[C@@H]1C(=O)S   activation energy 51.5 ± 0.5 kcal/mol, reaction energy -5.2 ± 0.5 kcal/mol
  C[C@@H]1C[C@H]1C(=O)S   activation energy 53.0 ± 0.5 kcal/mol, reaction energy -6.4 ± 0.5 kcal/mol
  CC(C)=CC(=O)S   activation energy 61.0 ± 0.5 kcal/mol, reaction energy -13.2 ± 0.5 kcal/mol
  CC/C=C\C(=O)S   activation energy 68.9 ± 0.5 kcal/mol, reaction energy -8.8 ± 0.5 kcal/mol
  CC1=CC(=S)OC1.[H][H]   activation energy 74.7 ± 0.5 kcal/mol, reaction energy 14.2 ± 0.5 kcal/mol

---

C=CN(CC)C(=C)OCC
  C=C.C=CN(CC)C(C)=O   activation energy 42.5 ± 0.7 kcal/mol, reaction energy -6.1 ± 0.7 kcal/mol
  C=C.C=C(/N=C/C)OCC   activation energy 60.9 ± 0.7 kcal/mol, reaction energy 17.6 ± 0.7 kcal/mol
  C=C([O-])/[N+](=C/CCC)CC   activation energy 81.4 ± 2.1 kcal/mol, reaction energy 4.8 ± 0.7 kcal/mol
  C=C.C=CNC(=C)OCC   activation energy 86.8 ± 0.7 kcal/mol, reaction energy 21.7 ± 0.7 kcal/mol
  C=C1OC(C)C[CH-][NH+]1CC   activation energy 98.1 ± 0.7 kcal/mol, reaction energy 49.2 ± 0.7 kcal/mol
  CCOC1CC=CN1CC   activation energy 123.4 ± 0.8 kcal/mol, reaction energy -11.0 ± 0.7 kcal/mol

---

C=C1CC1C/N=N/Cl
  ClC[C@@]12C[C@@H]1CN=N2   activation energy 37.5 ± 2.1 kcal/mol, reaction energy -43.2 ± 0.6 kcal/mol
  C=NN(Cl)CC1=CC1   activation energy 51.9 ± 0.6 kcal/mol, reaction energy 25.5 ± 0.6 kcal/mol
  C=C1CC1/C=N/NCl   activation energy 65.6 ± 0.6 kcal/mol, reaction energy 3.4 ± 0.6 kcal/mol

---

C=C[C@@H](SC)C(=N)[C@@H](C)C=O
  C/C=C/C(=N)C(C)C=O.C=S   activation energy 42.0 ± 0.8 kcal/mol, reaction energy 21.4 ± 0.8 kcal/mol
  CS[C@@H]1CCN=C1[C@@H](C)C=O   activation energy 85.3 ± 0.8 kcal/mol, reaction energy -17.0 ± 0.8 kcal/mol

---

C[SiH2]C(ON)=C(C)C
  CC(C)=C[SiH](C)ON   activation energy 60.5 ± 0.6 kcal/mol, reaction energy -37.6 ± 0.6 kcal/mol

---

CC(P)N(C)OC#CBr
  C=NC(C)P.O=C=CBr   activation energy 15.1 ± 0.6 kcal/mol, reaction energy -52.2 ± 0.6 kcal/mol
  C/N=C(\C)P.O=C=CBr   activation energy 15.1 ± 0.6 kcal/mol, reaction energy -54.0 ± 0.6 kcal/mol